Lowest calculated barriers found (electronic energies, gas phase; reactants and products apart; closed-shell steps only)

From B/C(Cl)=C1/CN1.N#C/N=C/S

| product | barrier (kcal/mol) | reaction energy (kcal/mol) |
|---|---|---|
| SCN=C=NB/C(Cl)=C1/CN1 | 22.1 ± 0.8 | -47.1 ± 0.8 |


From C=C(C)[C@](O)(CCC)[C@H](C)O

| product | barrier (kcal/mol) | reaction energy (kcal/mol) |
|---|---|---|
| CCC[C@@]1(O)[C@@H](C)CO[C@H]1C | 79.0 ± 0.4 | -7.6 ± 0.5 |
| CCC[C@@]1(O)[C@@H](C)CC[C@@H]1O | 102.0 ± 0.5 | -15.4 ± 0.5 |
| C#CC.CCC[C-]([OH2+])C(C)O | 116.0 ± 0.5 | 115.9 ± 0.5 |


From C/C([O-])=N/CC(=O)CO

| product | barrier (kcal/mol) | reaction energy (kcal/mol) |
|---|---|---|
| CC(=O)NC/C([O-])=C\O | 54.0 ± 0.6 | 12.3 ± 0.6 |


From CCOCC=O

| product | barrier (kcal/mol) | reaction energy (kcal/mol) |
|---|---|---|
| C=CO.CC=O | 58.9 ± 0.2 | 9.7 ± 0.2 |
| CCO/C=C/O | 70.3 ± 0.2 | 8.2 ± 0.2 |
| OC1CCOC1 | 78.1 ± 0.2 | -8.2 ± 0.2 |
| CC.O=CC=O | 86.0 ± 0.2 | 8.0 ± 0.3 |
| O=C1CCOC1.[H][H] | 88.2 ± 0.3 | 13.7 ± 0.2 |
| C[C@H]1OC[C@@H]1O | 88.9 ± 0.2 | 7.0 ± 0.2 |


From CN/C(C)=C\C(Cl)(Cl)NC

| product | barrier (kcal/mol) | reaction energy (kcal/mol) |
|---|---|---|
| C/N=C(\C)C=C(Cl)Cl.CN | 42.3 ± 0.7 | 25.9 ± 0.7 |


From CC1(N)CC/C(=C\F)O1

| product | barrier (kcal/mol) | reaction energy (kcal/mol) |
|---|---|---|
| CC(=N)CCC(=O)CF | 38.2 ± 0.6 | -4.0 ± 0.6 |
| CC(=N)CC/C(O)=C\F | 44.2 ± 0.6 | 5.3 ± 0.6 |
| CC/C(=C\F)OC(C)=N | 96.7 ± 0.6 | 9.8 ± 0.6 |


From C/C(=C/N)C(C)O

| product | barrier (kcal/mol) | reaction energy (kcal/mol) |
|---|---|---|
| C/C=C(\C)C=N.O | 39.0 ± 0.5 | 8.2 ± 0.5 |
| C/C=C(/C)C=N.O | 42.9 ± 0.5 | 9.4 ± 0.5 |
| C[C@H]1O[C@]1(C)CN | 74.8 ± 0.5 | 12.3 ± 0.5 |
| C.C/C(C=O)=C/N | 82.8 ± 0.5 | 2.2 ± 0.5 |
| CC(=O)/C(C)=C\N.[H][H] | 89.8 ± 0.5 | 12.1 ± 0.5 |


From CCC(C)(O)N=C=O

| product | barrier (kcal/mol) | reaction energy (kcal/mol) |
|---|---|---|
| CCC(C)=O.N#CO | 33.6 ± 0.6 | 32.8 ± 0.6 |
| CCC(C)=O.N=C=O | 44.6 ± 0.6 | 8.2 ± 0.6 |
| C=C(O)CC.N#CO | 50.0 ± 0.6 | 44.5 ± 0.6 |
| C/C=C(/C)O.N#CO | 50.1 ± 0.6 | 43.4 ± 0.6 |
| C/C(O)=N/C=O.C=C | 68.8 ± 0.6 | 27.6 ± 0.6 |
| CCC(=O)/N=C(\C)O | 72.2 ± 0.6 | -0.5 ± 0.6 |
| C.CCC(=O)N=C=O | 86.8 ± 0.6 | 4.0 ± 0.6 |
| CC.CC(=O)N=C=O | 88.6 ± 0.6 | 6.8 ± 0.6 |